Calculated start, saddle point and product (gas phase, electronic energies; ±0.8 kcal/mol)

CC(N)=C=C1C(=S)[SiH2]C1C=O → C=C(N)/C=C1\C(=S)[SiH2]C1C=O ([1,3] hydrogen shift)

20
reactant, positions in Å
C -0.528 2.644 -1.416
C -0.973 1.246 -1.104
N -2.273 0.931 -1.520
C -0.212 0.430 -0.411
C 0.628 -0.404 0.169
C 1.603 -1.305 -0.509
S 2.093 -1.343 -2.049
Si 1.902 -2.196 1.133
C 0.758 -0.754 1.659
C -0.515 -1.114 2.345
O -0.729 -0.950 3.523
H -0.520 2.791 -2.498
H 0.472 2.828 -1.037
H -1.221 3.361 -0.979
H -2.508 1.349 -2.406
H -2.477 -0.056 -1.520
H 1.280 -3.530 1.231
H 3.263 -2.210 1.695
H 1.290 0.001 2.238
H -1.280 -1.576 1.692

20
transition state, 50.9 kcal/mol above the reactant
C -0.477 2.604 -1.202
C -0.856 1.220 -1.416
N -1.377 0.649 -2.504
C -0.469 0.710 -0.188
C 0.303 -0.319 0.272
C 0.938 -1.379 -0.483
S 0.972 -1.697 -2.092
Si 1.586 -2.125 1.124
C 0.626 -0.593 1.745
C -0.563 -0.880 2.596
O -0.660 -0.591 3.766
H 0.108 3.121 -1.961
H -0.087 2.036 0.038
H -1.171 3.224 -0.647
H -1.676 1.230 -3.266
H -1.102 -0.302 -2.707
H 1.051 -3.439 1.529
H 3.045 -2.076 1.328
H 1.251 0.161 2.226
H -1.386 -1.409 2.078

20
product, -13.3 kcal/mol relative to the reactant
C -1.607 2.439 -1.290
C -0.899 1.286 -1.352
N -0.848 0.498 -2.485
C -0.262 0.846 -0.124
C 0.547 -0.209 0.166
C 1.161 -1.312 -0.598
S 1.686 -1.472 -2.130
Si 1.361 -2.296 0.997
C 0.928 -0.546 1.617
C -0.157 -0.420 2.629
O 0.015 -0.104 3.783
H -2.096 2.847 -2.164
H -0.508 1.479 0.720
H -1.720 2.964 -0.355
H -1.174 0.960 -3.318
H 0.020 -0.002 -2.634
H 0.278 -3.270 1.220
H 2.674 -2.863 1.343
H 1.824 -0.023 1.958
H -1.170 -0.659 2.252

Bond lengths, start to saddle to product (Å; atoms in order): C1-H13 1.09, 1.42, 2.48; C4-H13 2.57, 1.40, 1.08